Loss of methanol, calculated barrier and reaction energy (electronic energies, gas phase; products apart; closed-shell steps only; from a machine-learned potential, ±0.6 kcal/mol)

barrier, reaction energy in kcal/mol
COC(C)(C)C(C)F>>C=C(C)C(C)F.CO  67.5  18.3
C#C[Si@@H](C)[C@H](S)OC>>C#C[SiH](C)C=S.CO  40.1  17.9
COC1(OCN)CC1>>CO.NCOC1=CC1  86.6  45.1
COC(O)C1=NCCC=N1>>CO.O=CC1=NCCC=N1  50.8  17.6
CCC(O)(OC)C(C)(C)Cl>>C/C=C(\O)C(C)(C)Cl.CO  63.8  16.5
C=CN(O)C(N)(CNC)OC>>C=CN(O)C(=N)CNC.CO  48.9  8.0